Ring closure (ring of 6), calculated barrier (gas phase, no zero-point energy; closed-shell steps only; ±0.7 kcal/mol)

(barrier; kcal/mol)
C=C(C#CC#CC)C(C)F | CC1=C=C=C=C(C(C)F)C1 | 75.9
O=C1CC/C1=N/N=C=S | S=C1N=NC2=C(CC2)O1 | 29.4
C=NC(=C=C=CC)CN | CC1C#CC(CN)=NC1 | 32.5
C#Cc1ccnoc1=O | O=C1ON2C=C=C1C=C2 | 86.8
C/C(N=N)=N/C(C)=C/O | CC1=NNC(O)C(C)=N1 | 10.0